Addition, calculated (gas phase, electronic energies; relative to separate molecules; closed-shell steps only; from a machine-learned potential)

(reaction energy, barrier; kcal/mol)
COC/C=C/[N+](=O)[O-].[SiH4] → COCCC([SiH3])[N+](=O)[O-]: -29.9 ± 0.6, 48.7 ± 0.6
C=C(N)C(=O)S.S=C=C1NCS1 → N/C(CC(=S)C1=[NH+]CS1)=C(/[O-])S: -33.5 ± 2.2, 3.8 ± 0.8
C=CC/C=C/Br.N=C/C(S)=C/O → C=CCC[C@@H](Br)[C@H](O)C(=S)C=N: -21.5 ± 0.8, 21.7 ± 0.8
O=[N+]([O-])/C=C\S.P → ON(/C=C\S)OP: -6.7 ± 0.5, 35.7 ± 2.1
CS.O=[N+]([O-])/C=C/C1CC1 → CSC(C[N+](=O)[O-])C1CC1: -21.6 ± 0.7, 47.1 ± 0.7
O=[N+]([O-])/C=C/[SiH3].P → O=[N+]([O-])C(P)C[SiH3]: -24.9 ± 0.5, 43.6 ± 2.1
S=C1OCCO1.SC1=C(Cl)SC1 → SC1(SC2=C(Cl)SC2)OCCO1: -4.8 ± 0.8, 28.2 ± 0.9
C=C[N+](=O)[O-].CBC → CB(C)CC[N+](=O)[O-]: -37.4 ± 0.6, 7.0 ± 0.6
CS.CS(=O)/C=C/[N+](=O)[O-] → C[S+](O)[CH-]C(CS)[N+](=O)[O-]: -5.7 ± 0.7, 60.5 ± 0.7
BC.N#CC/C=C/[N+](=O)[O-] → BCC(/C=[N+](/[O-])O)CC#N: -11.1 ± 0.7, 42.4 ± 0.7